Computed activation energies (gas phase, electronic energies; relative to separate molecules; machine-learned potential)

CC(C)(O)C(C)(O)S
→ CC(=S)C(C)(C)O.O: barrier 1.50 ± 0.02 eV
→ CC(=O)C(C)(C)O.S: barrier 1.97 ± 0.03 eV
→ C=C(C)C(C)(O)S.O: barrier 2.98 ± 0.02 eV
→ CC(C)O.CC(O)=S: barrier 3.23 ± 0.03 eV
→ CC(C)(O)C(O)CS: barrier 3.49 ± 0.02 eV
→ C.CC(C)(O)C(O)=S: barrier 3.84 ± 0.09 eV

C=C/C=C(/C=O)S(C)=O
→ C[S+]1OCC=C/C1=C\[O-]: barrier 1.05 ± 0.03 eV
→ CC/C=C\C(C=O)=S=O: barrier 2.06 ± 0.03 eV
→ C=C/C=C(/C=O)[S+]([CH2-])O: barrier 2.57 ± 0.03 eV
→ C=C/C=C(/C=O)OSC: barrier 2.60 ± 0.03 eV
→ C=C=C/C(=C\[O-])[S+](C)O: barrier 2.68 ± 0.03 eV
→ C[S+](O)/C(=C\[O-])C1C=C1: barrier 3.46 ± 0.03 eV
→ CS/C(C=O)=C/CC=O: barrier 4.26 ± 0.03 eV

C=CC(=S)C=C.CCC(Cl)C=N
→ C=CC(=S)CCN/C=C(/Cl)CC: barrier 1.30 ± 0.04 eV
→ C=C/C(=C/C)S/N=C\C(Cl)CC: barrier 1.86 ± 0.09 eV

C=C/C(=C(\Cl)CN)C(C)CN
→ C=C/C(=C\C)C(Cl)CN.C=N: barrier 2.22 ± 0.03 eV
→ C/C=C1/[C@@H](C)CN[C@]1(Cl)CN: barrier 2.52 ± 0.03 eV
→ C=C[C@@H]([C@H](C)CN)[C@]1(Cl)CN1: barrier 3.65 ± 0.03 eV